Calculated start, saddle point and product (electronic energies, gas phase; from a machine-learned potential, ±3 kJ/mol)

C/C(=C(\O)C=N)C(N)(O)S → C/C(=C(\O)C=N)C([NH3+])(O)[S-] ([1,3] hydrogen shift)

Start (Å)
C 1.642 -1.200 0.149
C 0.451 -0.292 0.124
C -0.403 -0.269 1.172
O -0.134 -0.989 2.286
C -1.691 0.444 1.235
N -2.352 0.316 2.321
C 0.202 0.526 -1.142
N 1.330 0.640 -2.041
O -0.219 1.839 -0.833
S -1.123 -0.333 -2.059
H 1.615 -1.882 -0.703
H 2.578 -0.644 0.095
H 1.647 -1.792 1.059
H -0.894 -0.831 2.875
H -2.018 1.008 0.370
H -3.238 0.809 2.286
H 2.085 1.140 -1.586
H 1.667 -0.272 -2.316
H 0.230 2.093 -0.021
H -0.967 0.396 -3.173

Saddle point (Å), 123 kJ/mol above the start
C 1.601 -1.189 0.058
C 0.397 -0.300 0.123
C -0.408 -0.316 1.205
O -0.094 -1.054 2.294
C -1.703 0.374 1.304
N -2.337 0.231 2.405
C 0.027 0.549 -1.072
N 1.094 0.568 -2.158
O -0.168 1.900 -0.717
S -1.315 -0.077 -2.124
H 1.513 -1.888 -0.779
H 2.527 -0.624 -0.062
H 1.680 -1.775 0.969
H -0.837 -0.923 2.908
H -2.064 0.928 0.444
H -3.235 0.704 2.386
H 1.617 1.439 -2.151
H 1.718 -0.231 -2.127
H 0.301 2.047 0.112
H 0.091 0.343 -2.920

Product (Å), +76 kJ/mol from the start
C 1.514 -1.233 0.005
C 0.339 -0.306 0.096
C -0.381 -0.227 1.235
O 0.023 -0.872 2.353
C -1.683 0.444 1.368
N -2.228 0.390 2.523
C -0.132 0.424 -1.143
N 1.117 0.506 -2.130
O -0.369 1.793 -0.890
S -1.366 -0.367 -2.099
H 1.359 -1.947 -0.808
H 2.460 -0.712 -0.165
H 1.615 -1.795 0.928
H -0.681 -0.702 3.005
H -2.126 0.892 0.485
H -3.142 0.832 2.527
H 1.932 0.993 -1.758
H 1.347 -0.433 -2.440
H 0.086 2.021 -0.072
H 0.717 1.006 -2.922

Bond lengths, start to saddle to product (Å; atoms in order): S10–H20 1.34, 1.67, 2.63; N8–H20 2.57, 1.28, 1.02


CC(C)C1=NC=C(CS)[OH+][BH2-]1 → CC(C)C1N=CC2(CS)[OH+][BH-]12

Start (Å)
B -1.141 -0.708 -0.413
C -0.220 -0.013 0.686
N 0.594 0.961 0.427
C 0.642 1.408 -0.899
C 0.296 0.722 -1.990
O -0.290 -0.567 -1.805
C 0.395 1.121 -3.411
S -1.222 1.430 -4.196
C -0.259 -0.527 2.104
C 0.682 -1.732 2.209
C 0.093 0.528 3.143
H -1.251 -1.900 -0.298
H -2.162 -0.115 -0.632
H 1.042 2.403 -1.040
H 0.389 -1.252 -1.847
H 0.941 2.060 -3.481
H 0.935 0.374 -3.993
H -1.746 0.236 -3.903
H -1.278 -0.886 2.283
H 0.432 -2.498 1.475
H 1.711 -1.412 2.043
H 0.618 -2.178 3.201
H 0.021 0.104 4.144
H -0.578 1.382 3.079
H 1.107 0.891 2.989

Saddle point (Å), 167 kJ/mol above the start
B -0.825 -0.819 -0.591
C -0.051 -0.219 0.559
N 1.039 0.618 0.255
C 0.973 1.119 -0.972
C 0.104 0.646 -1.954
O -0.034 -0.840 -1.868
C -0.049 1.110 -3.347
S -1.753 1.079 -3.998
C -0.243 -0.574 2.017
C 0.808 -1.605 2.420
C -0.177 0.651 2.920
H -1.885 -1.337 -0.630
H -1.004 0.441 0.169
H 1.557 2.013 -1.179
H 0.855 -1.196 -1.695
H 0.245 2.159 -3.381
H 0.588 0.563 -4.045
H -1.907 -0.246 -3.912
H -1.232 -1.033 2.109
H 0.732 -2.505 1.808
H 1.805 -1.186 2.293
H 0.685 -1.890 3.465
H -0.323 0.366 3.962
H -0.945 1.379 2.653
H 0.793 1.136 2.823

Product (Å), -15 kJ/mol from the start
B -1.091 0.000 -0.701
C -0.518 0.556 0.682
N 0.783 1.218 0.361
C 0.970 1.229 -0.902
C -0.053 0.520 -1.744
O 0.090 -0.971 -1.430
C -0.047 0.753 -3.219
S -1.323 -0.131 -4.149
C -0.378 -0.364 1.900
C 0.569 -1.533 1.635
C 0.073 0.412 3.132
H -2.171 -0.433 -0.920
H -1.173 1.381 0.992
H 1.842 1.719 -1.327
H 0.843 -1.088 -0.835
H -0.248 1.812 -3.392
H 0.935 0.534 -3.641
H -0.984 -1.352 -3.722
H -1.374 -0.773 2.090
H 0.191 -2.191 0.852
H 1.559 -1.165 1.354
H 0.695 -2.139 2.532
H 0.123 -0.239 4.005
H -0.619 1.225 3.354
H 1.057 0.847 2.968

Bond lengths, start to saddle to product (Å; atoms in order): B1–H13 1.20, 1.48, 2.19; B1–C5 2.57, 2.21, 1.56; C2–H13 2.35, 1.22, 1.10


C[C@H]1NC(=O)[C@@H](O)C1=S → C[C@H]1NC(=O)[C@]1(S)C=O

Start (Å)
C 0.276 -0.181 -2.084
C 0.494 0.399 -0.702
N -0.640 1.172 -0.219
C -1.047 0.907 1.058
O -2.005 1.366 1.624
C 0.010 -0.044 1.639
O -0.482 -0.946 2.569
C 0.628 -0.633 0.401
S 1.195 -2.135 0.282
H -0.599 -0.828 -2.090
H 1.144 -0.764 -2.384
H 0.131 0.621 -2.807
H 1.405 1.009 -0.705
H -1.124 1.850 -0.782
H 0.769 0.617 2.087
H -0.043 -1.789 2.397

Saddle point (Å), 162 kJ/mol above the start
C 0.503 -0.142 -1.992
C 0.440 0.532 -0.645
N -0.841 1.214 -0.380
C -1.339 0.420 0.588
O -2.367 0.244 1.139
C 0.496 0.099 1.837
O 0.411 -0.692 2.838
C 0.243 -0.430 0.541
S 0.146 -2.158 0.460
H -0.326 -0.835 -2.110
H 1.428 -0.707 -2.078
H 0.474 0.607 -2.785
H 1.281 1.213 -0.505
H -1.410 1.725 -1.043
H 0.680 1.147 2.047
H 0.293 -1.614 2.372

Product (Å), +46 kJ/mol from the start
C 0.583 -0.155 -1.863
C 0.342 0.563 -0.557
N -0.959 1.229 -0.440
C -1.479 0.378 0.494
O -2.559 0.247 0.991
C 0.551 0.180 1.932
O 0.992 -0.510 2.814
C -0.091 -0.327 0.660
S -0.038 -2.103 0.494
H -0.242 -0.826 -2.096
H 1.499 -0.741 -1.809
H 0.682 0.569 -2.671
H 1.173 1.233 -0.326
H -1.423 1.890 -1.041
H 0.580 1.282 1.997
H 0.501 -2.287 1.708

Bond lengths, start to saddle to product (Å; atoms in order): C4–C6 1.54, 2.24, 2.50; O7–H16 0.97, 1.04, 2.15; C4–C8 2.37, 1.80, 1.57; S9–H16 2.48, 1.99, 1.34